[R]c1ccccc1 with methylborane (addition): computed barriers against R (gas phase, electronic energies; relative to separate molecules; lowest routes found; ±0.8 kcal/mol)

R = chloromethyl: BC.ClCc1ccccc1 → CB[C@@H]1C=C[C@@H](CCl)C=C1

barrier, reaction energy (kcal/mol)
- bromo  40.5  -1.2
- trifluoromethyl  42.2  -0.2
- trifluoromethoxy  38.6  -0.4
- methyl  38.0  2.8
- isopropyl  37.3  2.4
- oxiranyl  39.9  2.8
- chloromethyl  39.6  1.4
- cyanomethyl  40.3  1.0
- aminomethyl  38.5  1.6